Computed reactions, easiest found (electronic energies, gas phase; products apart, ions in contact; closed-shell steps only)

product, barrier, reaction energy (kJ/mol)

# C=CC(C)(CSN)OC
C/C=C(/C)CSN.C=O	191 ± 3	+30 ± 3
C/C=C(\C)CSN.C=O	200 ± 3	+32 ± 3
COC1(C)CCNSC1	258 ± 3	-58 ± 3
C=CC(=C)CSN.CO	284 ± 3	+54 ± 3
C=CC(C)(COC)SN	295 ± 3	-2 ± 3
CO[C@@]1(CSN)C[C@H]1C	353 ± 9	+19 ± 3
C=CC(C)(O)CSNC	353 ± 3	-35 ± 3
# C[C@@H]1S[C@@]1(F)[C@H](F)CN
C/C(S)=C(\F)C(F)CN	240 ± 9	+14 ± 3
C[C@@H](F)C(=S)[C@H](F)CN	254 ± 3	+7 ± 3
C=C[C@@](F)(S)[C@H](F)CN	256 ± 3	+25 ± 3
CC(S)/C(F)=C(/F)CN	269 ± 3	+30 ± 3
C[C@@H]1S[C@@]1(F)/C=C/N.F	275 ± 3	+36 ± 3
CC1S/C1=C(/F)CN.F	287 ± 3	+88 ± 3
C=N.C[C@@H]1S[C@@]1(F)CF	463 ± 3	+105 ± 3
# N#CCCBOC(F)(F)F
N#CCCBF.O=C(F)F	117 ± 3	+24 ± 3
FC(F)(F)OBN=C1CC1	189 ± 3	+87 ± 3
FC(F)(F)OB1CCC=N1	337 ± 3	-74 ± 3
N=C=CCBOC(F)(F)F	392 ± 3	+115 ± 3
F.N#CCCB1OC1(F)F	463 ± 3	+155 ± 3
# CN1C=CCN(C)C1=O
C=C/C=N/C.CN=C=O	243 ± 3	+148 ± 3
CN1C=CC=[N+](C)C1[O-]	318 ± 3	+146 ± 3
C/N=C/C(C)CN=C=O	360 ± 3	+43 ± 3
C#CCN(C)C(=O)NC	472 ± 3	+146 ± 3
# C[C@@]1(/N=C\Cl)CO[C@]1(F)N=O
C/C1=N\C(Cl)O/N=C(/F)OC1	144 ± 3	+19 ± 3
C/C1=N/C(Cl)O/N=C(\F)OC1	173 ± 3	+16 ± 3
C=C(CO/C(F)=N/O)/N=C\Cl	202 ± 3	-57 ± 3
C=C(C)/N=C\Cl.O=NC(=O)F	260 ± 3	+22 ± 9
# CCOP(=O)([O-])O
C=C.O=P([O-])(O)O	177 ± 2	+47 ± 2
CC1OP1([O-])(O)O	245 ± 2	+231 ± 2
# CC(=O)NBCc1ccc(N)cc1
C/C(O)=N/BCc1ccc(N)cc1	213 ± 4	+65 ± 4
# [BH3-]/[O+]=C(/F)CC#C
BOC(F)CC#C	55 ± 2	-149 ± 2